Calculated reactions (electronic energies, gas phase; relative to separate molecules; from a machine-learned potential, ±3 kJ/mol)

CC[C:2]#CC#[N:3].OC[SiH2:1]O → CC[CH:2]=C=C=[N:3][SiH:1](O)CO (addition): broken Si1–H4; formed Si1–N3, H4–C2; barrier 160 kJ/mol, reaction energy -99 kJ/mol

CC[C:2]#[C:3]C#N.OC[SiH2][OH:1] → CC/[C:2]([O:1][SiH2]CO)=[CH:3]\C#N (addition): broken O1–H4; formed O1–C2, H4–C3; barrier 208 kJ/mol, reaction energy -137 kJ/mol

CCC#C[C:2]#[N:3].O[SiH2]C[OH:1] → CCC#C[C:2]([O:1]C[SiH2]O)=[NH:3] (addition): broken O1–H4; formed O1–C2, H4–N3; barrier 219 kJ/mol, reaction energy -50 kJ/mol

CC[C:2]#CC#[N:3].OC[SiH2:1]O → CC[C:2](=C=C=[NH:3])[SiH:1](O)CO (addition): broken Si1–H4; formed Si1–C2, H4–N3; barrier 282 kJ/mol, reaction energy -34 kJ/mol